Computed reactions, easiest found (electronic energies, gas phase; reactants and products apart; closed-shell steps only)

Reactions of BrCOBC1NO1
  N=COBOCBr   activation energy 29.9 ± 0.5 kcal/mol   ΔE = -83.8 ± 0.5 kcal/mol
  [O+]#CN[BH2-]OCBr   activation energy 37.1 ± 2.1 kcal/mol   ΔE = -54.3 ± 0.5 kcal/mol
  BrCO[BH-]1C2[OH+]N12   activation energy 55.8 ± 0.5 kcal/mol   ΔE = 37.5 ± 0.5 kcal/mol
Reactions of CC(C)/C=C/P.O=C(F)ON1ON1F
  CC(C)/C=C/PNOC(=O)F.O=NF   activation energy 21.3 ± 1.0 kcal/mol   ΔE = -80.6 ± 1.0 kcal/mol
  CC(C)[C@@H](C=P)O[C@@H](F)ON1ON1F   activation energy 37.9 ± 1.0 kcal/mol   ΔE = -0.3 ± 1.0 kcal/mol
Reactions of CCC1(SC)CO1
  CCC(C=O)SC   activation energy 45.4 ± 0.5 kcal/mol   ΔE = -20.9 ± 0.5 kcal/mol
  C/C=C(\CO)SC   activation energy 55.0 ± 0.5 kcal/mol   ΔE = -8.6 ± 0.5 kcal/mol
  C/C=C(/CO)SC   activation energy 56.8 ± 0.5 kcal/mol   ΔE = -10.6 ± 0.5 kcal/mol
  CCC(=S)COC   activation energy 74.2 ± 0.5 kcal/mol   ΔE = -2.9 ± 0.5 kcal/mol
  C/C=C1/CO1.CS   activation energy 77.3 ± 0.5 kcal/mol   ΔE = 32.2 ± 0.5 kcal/mol
Reactions of C=C1C=N/C(=N/S)CC1O
  C=C(C=O)/C=N\C(C)=N\S   activation energy 74.2 ± 2.2 kcal/mol   ΔE = 12.3 ± 0.7 kcal/mol
  C=C/C=N\C(CC=O)=N\S   activation energy 92.5 ± 0.7 kcal/mol   ΔE = 12.6 ± 0.7 kcal/mol
Reactions of C/N=C\SCC(C)Cl
  C/C=C/S/C=N\C.Cl   activation energy 58.1 ± 0.6 kcal/mol   ΔE = 19.4 ± 0.6 kcal/mol
  CC(Cl)CS.[C-]#[N+]C   activation energy 58.8 ± 0.6 kcal/mol   ΔE = 22.1 ± 0.6 kcal/mol
  C=CCS/C=N\C.Cl   activation energy 65.7 ± 0.6 kcal/mol   ΔE = 21.9 ± 0.6 kcal/mol
  C=NC=S.CC(C)Cl   activation energy 70.8 ± 0.6 kcal/mol   ΔE = 20.9 ± 0.6 kcal/mol
  C/N=C\SCCCCl   activation energy 77.7 ± 0.6 kcal/mol   ΔE = 1.9 ± 0.6 kcal/mol
  C/N=C\S.C=C(C)Cl   activation energy 77.8 ± 0.6 kcal/mol   ΔE = 23.2 ± 0.6 kcal/mol
Reactions of CCC(CO)C/C(C)=N/N
  CC[C@@H]1CO[C@](C)(NN)C1   activation energy 48.2 ± 0.7 kcal/mol   ΔE = -4.0 ± 0.7 kcal/mol
  C=O.CCCC/C(C)=N/N   activation energy 92.3 ± 0.7 kcal/mol   ΔE = 19.9 ± 0.7 kcal/mol
Reactions of C=CC(O)(F)S.NCC(O)PCl
  NC[C@@](O)(CC[C@](O)(F)S)PCl   activation energy 82.3 ± 0.9 kcal/mol   ΔE = -28.2 ± 0.8 kcal/mol
Reactions of O=N[C@@]1(F)N2B[C@]21O
  O=[N+]1C(O)=[BH-]N=C1F   activation energy 27.6 ± 0.6 kcal/mol   ΔE = -42.3 ± 0.6 kcal/mol
  O=NC1(F)NBC1=O   activation energy 62.3 ± 0.6 kcal/mol   ΔE = -31.6 ± 0.6 kcal/mol
Reactions of C[C@@H]1C=CCC[C@@H]1Cl
  CC1C=CCC=C1.Cl   activation energy 54.7 ± 0.6 kcal/mol   ΔE = 18.0 ± 0.6 kcal/mol
  C.ClC1C=CC=CC1   activation energy 82.5 ± 0.6 kcal/mol   ΔE = 18.9 ± 0.6 kcal/mol
  C[C@@H]1C[C@H]2CC[C@]21Cl   activation energy 86.4 ± 2.1 kcal/mol   ΔE = 28.2 ± 0.6 kcal/mol
  C=CCC(C)C(=C)Cl   activation energy 99.6 ± 0.6 kcal/mol   ΔE = 22.8 ± 0.6 kcal/mol
Reactions of CNOC1C=N1
  CN.N#CC=O   activation energy 32.9 ± 2.1 kcal/mol   ΔE = -54.3 ± 0.4 kcal/mol
  C1=CN1.CN=O   activation energy 59.9 ± 0.4 kcal/mol   ΔE = 56.2 ± 0.5 kcal/mol
  C=N.OC1C=N1   activation energy 69.8 ± 0.4 kcal/mol   ΔE = -17.0 ± 0.4 kcal/mol
Reactions of C/C(O)=C1/CCC(C)C1
  CC(=O)[C@@H]1CC[C@@H](C)C1   activation energy 63.4 ± 0.4 kcal/mol   ΔE = -8.8 ± 0.4 kcal/mol
  CC(=O)[C@@H]1CC[C@H](C)C1   activation energy 63.5 ± 0.4 kcal/mol   ΔE = -8.8 ± 0.4 kcal/mol
  C=CCCC(=C)C(C)O   activation energy 74.7 ± 0.4 kcal/mol   ΔE = 24.3 ± 0.4 kcal/mol
  C=C=C1CCC(C)C1.O   activation energy 83.2 ± 0.4 kcal/mol   ΔE = 30.4 ± 0.4 kcal/mol
  C.CC1CCC(=C=O)C1   activation energy 91.7 ± 0.4 kcal/mol   ΔE = 18.1 ± 0.4 kcal/mol
Reactions of COC(C)PS
  C/C=P\S.CO   activation energy 48.6 ± 0.4 kcal/mol   ΔE = 11.3 ± 0.4 kcal/mol
  CCOC.P=S   activation energy 60.8 ± 0.4 kcal/mol   ΔE = 20.8 ± 0.4 kcal/mol
  COC(C)P=S.[H][H]   activation energy 63.4 ± 0.4 kcal/mol   ΔE = 26.2 ± 0.4 kcal/mol
  C=CPS.CO   activation energy 68.5 ± 0.4 kcal/mol   ΔE = 17.5 ± 0.4 kcal/mol
  COC(C)=P.S   activation energy 72.0 ± 0.4 kcal/mol   ΔE = 24.3 ± 0.4 kcal/mol
  C.CO/C=P\S   activation energy 87.7 ± 0.4 kcal/mol   ΔE = 15.4 ± 0.4 kcal/mol